Computed reactions, easiest found (gas phase, no zero-point energy; products apart)

F[C@H]1CC=C=C[C@H]1Cl

| product | barrier (kcal/mol) | reaction energy (kcal/mol) | kind |
|---|---|---|---|
| Cl.FC1C=C=C=CC1 | 55 ± 2 | 38 ± 1 | loss of hydrogen chloride |
| C#CC=C.F/C=C\Cl | 55 ± 1 | 21 ± 1 | retro-[4+2] cycloaddition |
| Cl.FC1C=CC#CC1 | 59 ± 1 | 30 ± 1 | loss of hydrogen chloride |
| F[C@H]1CC=C2C[C@]21Cl | 68 ± 2 | 7 ± 1 |  |
| FC1(Cl)CC=C=CC1 | 76 ± 1 | -3 ± 1 |  |
| F[C@H](Cl)[C@@H]1C=C=CC1 | 98 ± 1 | 24 ± 2 |  |